Easiest reactions found, calculated (gas phase, no zero-point energy; products apart, ions in contact; machine-learned potential)

From COP(#[N+][O-])[SiH2]C

| product | barrier (kcal/mol) | reaction energy (kcal/mol) |
|---|---|---|
| CO/P=N/O[SiH2]C | 11.7 ± 2.1 | -38.9 ± 2.1 |
| CO/P=[N+](/[O-])[SiH2]C | 16.2 ± 2.1 | -17.2 ± 2.1 |
| COP1NO[SiH]1C | 35.5 ± 2.1 | -37.8 ± 2.1 |
| CO/P(=[NH+]\[O-])=[SiH]\C | 36.3 ± 2.1 | 25.1 ± 2.1 |
| C=O.C[SiH2]/P=N/O | 48.9 ± 2.1 | 19.9 ± 2.1 |

* * *

From [NH+]#CN(CC1CO1)[N+](=O)[O-]

| product | barrier (kcal/mol) | reaction energy (kcal/mol) |
|---|---|---|
| N#CN(CC1C[OH+]1)[N+](=O)[O-] | 21.6 ± 0.7 | 6.3 ± 0.7 |
| C1C2C[O+]12.N=C=N[N+](=O)[O-] | 35.1 ± 0.7 | 29.0 ± 0.7 |
| O=NO.[NH+]#C/N=C/C1CO1 | 43.0 ± 0.7 | -20.9 ± 0.7 |
| [NH+]#CN(/C=C\CO)[N+](=O)[O-] | 55.9 ± 0.7 | -5.8 ± 0.7 |

* * *

From COCN1OC=NOC1O

| product | barrier (kcal/mol) | reaction energy (kcal/mol) |
|---|---|---|
| CO/C=N/C(O)ONC=O | 36.0 ± 2.1 | -47.1 ± 0.7 |
| COC/N=C/O.O=CN=O | 36.8 ± 0.7 | -1.4 ± 2.1 |
| COCNO/C=N\OC=O | 45.5 ± 0.7 | 1.1 ± 0.7 |
| COCN(C=O)O/C=N\O | 49.5 ± 0.7 | 1.2 ± 0.7 |
| COCN(C=O)O/C=[NH+]\[O-] | 49.8 ± 0.7 | 12.9 ± 0.7 |

* * *

From CC(C[SiH2]NCP)/N=C/N

| product | barrier (kcal/mol) | reaction energy (kcal/mol) |
|---|---|---|
| C[C@H]1C[SiH2]N(CP)[C@@H](N)N1 | 41.8 ± 0.7 | -1.9 ± 0.7 |
| CC(C[SiH2]NCP)NC=N | 51.5 ± 0.7 | 1.8 ± 0.7 |
| C=N[SiH2]CC(C)/N=C/N.P | 60.8 ± 0.7 | 25.1 ± 0.7 |

* * *

From [BH3-]/[N+](C)=C\CC

| product | barrier (kcal/mol) | reaction energy (kcal/mol) |
|---|---|---|
| BN(C)CCC | 29.1 ± 0.4 | -25.5 ± 0.4 |
| BN(C)C=C.C | 67.6 ± 0.5 | -8.9 ± 0.4 |
| CCC1[BH2-][NH+]1C | 70.3 ± 0.5 | -1.9 ± 0.4 |

* * *

From CSC(=O)O/C=C\O

| product | barrier (kcal/mol) | reaction energy (kcal/mol) |
|---|---|---|
| CSC1(O)OC=CO1 | 42.8 ± 0.6 | 15.4 ± 0.6 |
| CS.O=c1occo1 | 54.2 ± 0.6 | 8.8 ± 0.6 |